Computed reactions and barriers (gas phase, electronic energies; ±0.4 kcal/mol)

reactant: CC/[CH:1]=C(\OC)C(C)=[O:2]
product: CC[CH:1]1C(OC)=C(C)[O:2]1
bonds: formed C1–O2
reaction energy: +25.8 kcal/mol
barrier: 53.6 kcal/mol

reactant: CC/C=C(\OC)C([CH3:1])=[O:2]
product: CC/C=C(\OC)C(=[CH2:1])[OH:2]
bonds: broken C1–H3; formed O2–H3
reaction energy: +10.5 kcal/mol
barrier: 67.1 kcal/mol

reactant: CO/C(C(C)=[O:3])=[CH:2]\C[CH3:1]
product: CO/C(=C(/C)[OH:3])[CH:2]1C[CH2:1]1
bonds: broken C1–H4; formed C1–C2, O3–H4
reaction energy: +16.9 kcal/mol
barrier: 92.9 kcal/mol